Isomers by computed energy, kcal/mol (gas phase, no zero-point energy; best shapes found; from a machine-learned potential)

| isomer | energy |
|---|---|
| C=C1OC(=O)N(C)C1=O | 0 |
| C=C1OC(OC)=NC1=O | 27 ± 1 |
| C#CC(=O)N(C)C(=O)O | 37 ± 1 |
| C=[N+]1C(=O)OC(C)=C1[O-] | 49 ± 2 |

| isomer | energy |
|---|---|
| CCC(CN)C(C)=O | 0 |
| CCO/C(C)=C\CN | 23 ± 1 |
| CCO[C@H](C)[C@@H]1CN1 | 34 ± 1 |

| isomer | energy |
|---|---|
| O=C(CS)NCC(F)F | 0 |
| O/C(CS)=N/CC(F)F | 16 ± 1 |
| OC1(NCC(F)F)CS1 | 27 ± 1 |

| isomer | energy |
|---|---|
| CSCNC(C)=O | 0 |
| CC1(O)CSCN1 | 8 ± 1 |
| CSC/N=C(\C)O | 14 ± 1 |
| CSCOC(C)=N | 17 ± 1 |
| C=C(O)NCSC | 26 ± 1 |

| isomer | energy |
|---|---|
| CC(=O)NCC(=O)NCS | 0 |
| CC1(O)NCC(=O)N1CS | 10 ± 1 |
| CC1=NCC(O)(NCS)O1 | 24 ± 1 |
| C=C1NCC(O)(NCS)O1 | 40 ± 1 |

| isomer | energy |
|---|---|
| CC1CSC/C1=C/C=O | 0 |
| CC1CSCC1=C=CO | 23 ± 1 |
| C=C(/C=C/O)C(C)C=S | 24 ± 1 |
| C=C(/C=C\O)C(C)C=S | 25 ± 1 |
| CCCSCC#CC=O | 37 ± 1 |

| isomer | energy |
|---|---|
| C/C(Cl)=C(\C)C(C)(O)Br | 0 |
| C/C(O)=C(\C)C(C)(Cl)Br | 1 ± 1 |
| C[C@H](Cl)[C@]1(C)O[C@@]1(C)Br | 8 ± 1 |

| isomer | energy |
|---|---|
| O=C(CO)NCCF | 0 |
| N=C(CO)OCCF | 19 ± 1 |
| OC[C@]1(O)NC[C@H]1F | 27 ± 1 |
| O/C=C(/O)NCCF | 29 ± 1 |
| OC1(NCCF)CO1 | 36 ± 1 |

| isomer | energy |
|---|---|
| N#CCC(=O)NCc1ccncc1 | 0 |
| N#CC[C@]1(O)NC=C2C=CN=C[C@@H]21 | 34 ± 1 |
| N#CCC(=O)N1CC12C=CN=CC2 | 48 ± 1 |

| isomer | energy |
|---|---|
| COC(=S)C(C)(C)C(C)O | 0 |
| C/C=C(/C)C(O)(OC)SC | 17 ± 1 |
| CO/C(SC)=C(\C)C(C)O | 18 ± 1 |